Computed reactant, transition state and product (electronic energies, gas phase; from a machine-learned potential, ±3 kJ/mol)

C#CN(CCO)SC → C=C=NCCO.C=S

17
reactant, positions in Å
C 0.6 -0.3 2.8
C 0.1 0.2 1.9
N -0.4 0.9 0.8
C 0.6 1.4 -0.2
C 1.1 0.4 -1.2
O 0.2 0.3 -2.3
S -1.9 0.3 0.2
C -1.5 -1.5 -0.1
H 1.0 -0.8 3.7
H 0.1 2.3 -0.7
H 1.4 1.8 0.4
H 1.3 -0.5 -0.8
H 2.0 0.8 -1.7
H -0.7 0.3 -2.0
H -1.2 -1.9 0.8
H -0.9 -1.6 -0.9
H -2.5 -1.9 -0.3

17
transition state, 132 kJ/mol above the reactant
C 0.1 -1.1 2.0
C 0.1 0.1 1.6
N -0.3 1.0 0.8
C 0.6 1.7 -0.1
C 1.3 0.7 -1.1
O 0.5 0.4 -2.3
S -1.9 0.2 -0.2
C -1.7 -1.5 0.1
H 0.3 -1.7 2.9
H 0.1 2.4 -0.7
H 1.4 2.2 0.5
H 1.6 -0.2 -0.6
H 2.2 1.2 -1.5
H -0.4 0.2 -1.9
H -0.7 -1.5 1.0
H -1.3 -2.1 -0.7
H -2.5 -2.0 0.7

17
product, -11 kJ/mol relative to the reactant
C 0.2 -1.0 2.0
C 0.1 0.2 1.5
N 0.0 1.3 1.0
C 1.0 1.9 0.1
C 1.4 0.9 -1.0
O 0.4 0.7 -2.0
S -2.6 -0.3 -0.7
C -2.5 -1.9 -0.6
H 0.7 -1.2 3.0
H 0.6 2.8 -0.3
H 1.9 2.1 0.7
H 1.8 -0.0 -0.6
H 2.3 1.3 -1.6
H -0.4 0.3 -1.5
H -0.3 -1.9 1.5
H -1.7 -2.5 -0.9
H -3.4 -2.5 -0.2

Bond lengths, start to saddle to product (Å; atoms in order): N3-S7 1.70, 2.12, 3.52; C8-H15 1.09, 1.35, 3.09; C1-H15 3.12, 1.36, 1.08